Ring opening: 10 computed examples (gas phase, electronic energies; machine-learned potential)

reaction energy, barrier in kcal/mol
- O=C1C2CNN12 → [O-]C1=CC[NH+]=N1: -27.8 ± 2.0, 3.0 ± 0.4
- CC1C(=O)C1=C=C=S → C/C=C(\C#[O+])C#C[S-]: -13.0 ± 2.1, 8.7 ± 2.1
- C=NC1=CC(NC)C1=S → C=NC(=C=S)/C=C/NC: -0.6 ± 0.6, 21.9 ± 0.7
- CCN1N=CNS1 → CC/N=N\C=[NH+]/[S-]: 19.3 ± 0.5, 25.4 ± 0.5
- CC12CC(=S)PN(N1)S2 → CC1=[NH+]N([S-])PC(=S)C1: 7.8 ± 0.7, 27.8 ± 0.7
- CC1(C)NC(=S)C1N → CC(C)=[NH+]/C([S-])=C/N: 20.3 ± 0.6, 32.8 ± 0.6
- CC1=CC2CCC=C12 → CC1=C=CCCC=C1: 2.2 ± 0.3, 34.6 ± 0.3
- NC12CCSNC1=NC2 → C=NC1=C(N)CCSN1: -3.0 ± 0.6, 37.1 ± 0.6
- CC/C=C1\C=C(O)C1 → C=C(O)C=C=CCC: 2.9 ± 0.3, 41.0 ± 0.4
- CC1(C)NC(=S)C1N → CC(C)=[NH+]/C([S-])=C\N: 26.4 ± 0.6, 53.9 ± 0.6